Lowest calculated barriers found (electronic energies, gas phase; products apart; from a machine-learned potential)

# ON[C@@H](F)[C@@](F)(Cl)[C@H]1CCO1
  F.[O-]/[NH+]=C/[C@@](F)(Cl)[C@H]1CCO1   barrier 28 ± 1 kcal/mol, ΔE = 15 ± 1 kcal/mol  (loss of hydrogen fluoride)
  F.O/N=C\[C@@](F)(Cl)[C@H]1CCO1   barrier 50 ± 1 kcal/mol, ΔE = 7 ± 1 kcal/mol  (loss of hydrogen fluoride)
  F.O/N=C/[C@@](F)(Cl)[C@H]1CCO1   barrier 51 ± 1 kcal/mol, ΔE = 5 ± 1 kcal/mol  (loss of hydrogen fluoride)
  N=C(F)[C@@](F)(Cl)[C@H]1CCO1.O   barrier 64 ± 1 kcal/mol, ΔE = -27 ± 1 kcal/mol  (loss of water)
  Cl.ONC(F)/C(F)=C1\CCO1   barrier 65 ± 1 kcal/mol, ΔE = 20 ± 1 kcal/mol  (loss of hydrogen chloride)
  Cl.ON/C(F)=C(\F)C1CCO1   barrier 70 ± 1 kcal/mol, ΔE = 24 ± 1 kcal/mol  (loss of hydrogen chloride)
  C=C[C@](F)(Cl)[C@H](F)NO.C=O   barrier 70 ± 2 kcal/mol, ΔE = 14 ± 1 kcal/mol  (retro-[2+2] cycloaddition)
  C=C.O=C[C@](F)(Cl)[C@H](F)NO   barrier 71 ± 1 kcal/mol, ΔE = 13 ± 1 kcal/mol  (retro-[2+2] cycloaddition)
  F.ON/C(F)=C(/Cl)C1CCO1   barrier 74 ± 1 kcal/mol, ΔE = 15 ± 1 kcal/mol  (loss of hydrogen fluoride)